Isomers by computed energy, kJ/mol (gas phase, electronic energies; best shapes found; ±2 kJ/mol)

CC1CN(CF)SO1  0
C=CCN(CF)SO  22
C=NSOC(C)CF  32

---

N#C[CH-]CNO  0
N#CCCN[O-]  20
N#CCC[N-]O  59

---

CC1=C[C@@H]2CC(=O)[C@H]1[Si@@H]2C  0
C=C1O[C@]2(C)C=C[Si@@H](C)[C@H]12  99
C=C=C[SiH](C)/C=C\C(C)=O  141
C=C1OC(C)=C[C@H]2[C@@H]1[Si@@H]2C  152

---

CN[C@H]1CC=N[C@H]1C  0
C=CNC(C)/C=N/C  50
C/C=N\C(C)/C=N/C  51
CC/N=C\C/C=N/C  64
CN[C@H]1C[C]N[C@H]1C  139
CNC1CC=[NH+][C-]1C  150